Isomers by computed energy, eV (electronic energies, gas phase; best shapes found; machine-learned potential)

C=NC(=C=O)C(C)=N < C=NC(=C=O)C(=C)N < [NH2+]=C1CC[N-]C1=C=O
0.00, 0.32 ± 0.03, 1.11 ± 0.09

C[C@H]1C[C@@H](C=O)S1 < C/C=C\C(O)C=S < C[C@@H]1S[C@@H]2[C@@H](O)[C@@H]21 < C[C@H](S)[C@@H]1C=C1O
0.00, 0.53 ± 0.02, 1.00 ± 0.02, 1.83 ± 0.02